Calculated reaction energies (gas phase, electronic energies; relative to separate molecules; products apart, ions in contact; closed-shell steps only)

C=[C:1]1C(C)(C)[C:2]1(N)[CH3:3]>>C=[CH:1]C(C)(C)[C:2](N)=[CH2:3]
broken C1–C2, C3–H4; formed C1–H4
ΔE -20.2 ± 0.6 kcal/mol

---

C/C=C1\[C@H](F)[C@H]2[S:1][C@@:2]12N>>C/C=C1\[C@H](F)[C@@H]([S-:1])[C:2]1=[NH2+]
broken S1–C2
ΔE 16.6 ± 0.6 kcal/mol

N[C@:3]12/C(=C/[CH3:1])[C@H](F)[C@H]1[S:2]2>>N[C:3]1=C(C=[CH2:1])[C@H](F)[C@H]1[SH:2]
broken C1–H4, S2–C3; formed S2–H4
ΔE -9.2 ± 0.6 kcal/mol

C/C=C1\[C@H:1](F)[C@H:2]2[S:3][C@@:4]12N>>C/C=C1\[CH:1](F)[S:3][CH:2]=[C:4]1N
broken C1–C2, S3–C4; formed C1–S3
ΔE -27.8 ± 0.6 kcal/mol

N[C@@]12S[C@@H]1[C@@H:2]([F:3])/C2=C\[CH3:1]>>N[C@@]12S[C@@H]1[CH:2]=C2C=[CH2:1].[FH:3]
broken C1–H4, C2–F3; formed F3–H4
ΔE 22.9 ± 0.6 kcal/mol

C/C=C1/[C@@]2(N)[C@@H:2]([C@H:1]1F)[S:3]2>>C/C=C1/C(N)([SH:3])[CH:2]=[C:1]1F
broken C1–H4, C2–S3; formed S3–H4
ΔE 2.8 ± 0.6 kcal/mol

---

NCO[CH:1]1N[O:2]1>>NCO/[CH:1]=[NH+]/[O-:2]
broken C1–O2
ΔE 5.7 ± 0.4 kcal/mol

N[CH2:1][O:2][CH:3]1N[O:4]1>>N[CH2:1][O:4]N[CH:3]=[O:2]
broken C1–O2, C3–O4; formed C1–O4
ΔE -20.5 ± 0.4 kcal/mol

NCO[CH:1]1[NH:2][O:3]1>>NCO[C:1]([NH2:2])=[O:3]
broken C1–H4, N2–O3; formed N2–H4
ΔE -79.6 ± 0.4 kcal/mol

N1OC1[O:3][CH2:2][NH2:1]>>N1OC1[OH:3].[NH:1]=[CH2:2]
broken N1–H4, C2–O3; formed O3–H4
ΔE 18.2 ± 0.4 kcal/mol

---

C=CN[N:1]1C(C)=N[CH2:2]1>>C=CN/[N:1]=C(\C)N=[CH2:2]
broken N1–C2
ΔE -10.8 ± 0.6 kcal/mol

CC1=[N:4]C[N:3]1[NH:2]C=[CH2:1]>>CC1=[N:3]C[N:4]1[CH2:1]C=[NH:2]
broken N2–N3; formed C1–N4
ΔE -21.3 ± 0.6 kcal/mol

C=[CH:1][NH:2][N:3]1C[N:4]=C1C>>C=[C:1]=[NH:2].CC1=[N:3]C[NH:4]1
broken C1–H5, N2–N3; formed N4–H5
ΔE 2.5 ± 0.6 kcal/mol

CC1=[N:5]C[N:4]1[NH:3][CH:2]=[CH2:1]>>CC1=[N:4]C[N:5]1[CH:2]1[CH2:1][NH:3]1
broken N3–N4; formed C1–N3, C2–N5
ΔE -7.3 ± 0.6 kcal/mol

---

C[CH:1]([Cl:2])[CH2:3]N=C=C=O>>C/[CH:1]=[CH:3]/N=C=C=O.[ClH:2]
broken C1–Cl2, C3–H4; formed Cl2–H4
ΔE 13.9 ± 0.6 kcal/mol

O=C=C=NC[CH:2]([CH3:1])[Cl:3]>>O=C=C=NC[CH:2]=[CH2:1].[ClH:3]
broken C1–H4, C2–Cl3; formed Cl3–H4
ΔE 21.8 ± 0.6 kcal/mol

---

C#C[NH:1][C:2](CO)(CNC)[F:3]>>C#C/[N:1]=[C:2](/CO)CNC.[FH:3]
broken N1–H4, C2–F3; formed F3–H4
ΔE 13.7 ± 0.7 kcal/mol

C#CN[C:1](CO)([F:2])[CH2:3]NC>>C#CN/[C:1](CO)=[CH:3]/NC.[FH:2]
broken C1–F2, C3–H4; formed F2–H4
ΔE 19.7 ± 0.7 kcal/mol

C#CN[C:1](CNC)([F:2])[CH2:3]O>>C#CN/[C:1](CNC)=[CH:3]/O.[FH:2]
broken C1–F2, C3–H4; formed F2–H4
ΔE 18.8 ± 0.7 kcal/mol

CNCC(F)(C[OH:2])NC#[CH:1]>>CNCC1(F)C[O:2][CH2:1][C]N1
broken O2–H3; formed C1–O2, C1–H3
ΔE 6.8 ± 0.7 kcal/mol

CNCC(F)(C[OH:3])N[C:2]#[CH:1]>>CNCC1(F)C[O:3][C:2](=[CH2:1])N1
broken O3–H4; formed C1–H4, C2–O3
ΔE -32.9 ± 0.7 kcal/mol

CNC[C:3](F)([NH:2]C#[CH:1])[CH2:4]O>>C(=[CH2:1])=[NH:2].CNC/[C:3](F)=[CH:4]\O
broken N2–C3, C4–H5; formed C1–H5
ΔE 17.3 ± 0.7 kcal/mol

---

[NH+]#[C:1]N(C[SiH3])[CH2:2][O:3][CH3:4]>>N=[CH:1][N+](C[SiH3])=[CH2:2].[O:3]=[CH2:4]
broken C2–O3, C4–H5; formed C1–H5
ΔE 3.4 ± 0.6 kcal/mol

COCN(C#[NH+:1])C[SiH3:2]>>COC[N+](=C=[NH2+:1])C[SiH2-:2]
broken Si2–H3; formed N1–H3
ΔE 41.9 ± 2.1 kcal/mol

[NH+]#CN(C[SiH3:1])C[O:2][CH3:3]>>[CH4:3].[NH+]#CN1C[SiH2:1][O:2]C1
broken Si1–H4, O2–C3; formed Si1–O2, H4–C3
ΔE -34.4 ± 0.6 kcal/mol

[NH+]#C[N:1](C[SiH3])[CH2:2][O:3][CH3:4]>>[CH2:2]=[O:3].[NH+]#C[N:1](C[SiH3])[CH3:4]
broken N1–C2, O3–C4; formed N1–C4
ΔE -3.1 ± 0.6 kcal/mol

---

C[Si:4]1(O)C[C:5]1=O.N[C@H:1]1[C@@H:2]2C(=O)[C@H:3]12>>C[Si@:4](O)(C[CH:5]=O)[C@@H:2]1C(=O)[CH:3]=[C:1]1N
broken C1–H6, C2–C3, Si4–C5; formed C2–Si4, H6–C5
ΔE -102.5 ± 0.8 kcal/mol

C[Si]1(O)C[C:3]1=[O:4].N[C@@H]1[C@H]2C(=[O:2])[C@@H:1]12>>C[Si@]1(O)C[C@:3]1([O:2]C1=[C:1]2[C@H](N)[C@@H]12)[OH:4]
broken C1–H5; formed O2–C3, H5–O4
ΔE 12.3 ± 0.8 kcal/mol

---

N[C:1](O)=[C:2]=O.O=[C:3]=[C:4]1CC1O>>N[C@@:1]1(O)[C:2](=O)[C@@:4]2(C[C@@H]2O)[C:3]1=O
formed C1–C3, C2–C4
ΔE -55.0 ± 0.8 kcal/mol

O=[C:2]=C(O)[NH2:1].O=[C:3]=[C:4]1CC1O>>O=[C:2](C(O)=[NH:1])[C:3](=O)[C@@H:4]1C[C@@H]1O
broken N1–H5; formed C2–C3, H5–C4
ΔE -65.3 ± 0.8 kcal/mol

NC(=C=O)[OH:1].OC1CC1=[C:3]=[O:2]>>NC(=C=O)[O:1]/[C:3](=C1\CC1O)[OH:2]
broken O1–H4; formed O1–C3, H4–O2
ΔE -11.5 ± 0.8 kcal/mol

---

C1=C2ON1C[C:3](=[S:2])O2.CC#COC[OH:1]>>CC#COC[O:1][C:3]1([SH:2])CN2C=C(O2)O1
broken O1–H4; formed O1–C3, H4–S2
ΔE -6.6 ± 1.0 kcal/mol

---

O=[C:1]1[N:2]=[C:3]1[Cl:4]>>O=[C:1]([C:3]#[N:2])[Cl:4]
broken C1–N2, C3–Cl4; formed C1–Cl4
ΔE -33.6 ± 0.3 kcal/mol

---

C1O/[C:2]1=N/[NH2:1].SCS[C:4](Cl)=[CH2:3]>>SCS[C@:4](Cl)([C@@:2]1(N=[NH:1])CO1)[CH3:3]
broken N1–H5; formed C2–C4, H5–C3
ΔE -28.6 ± 0.8 kcal/mol

N/[N:1]=C1\[CH2:2][O:3]1.SCS[C:5](Cl)=[CH2:4]>>N[N:1]1C(=[O:3])[CH2:2][CH2:4][C:5]1(Cl)SCS
broken C2–O3; formed N1–C5, C2–C4
ΔE -86.3 ± 0.8 kcal/mol

C1O/C1=N/[NH2:1].SCS[C:3](Cl)=[CH2:2]>>SCS[C:3](Cl)([NH:1]/N=C1\CO1)[CH3:2]
broken N1–H4; formed N1–C3, H4–C2
ΔE -24.8 ± 0.8 kcal/mol